Calculated barriers (gas phase, no zero-point energy; relative to separate molecules; closed-shell steps only)

# O[C@@]12NC[C@@H]1[C@H]2F
* F.O=C1C=CCN1, Ea = 15 ± 1 kcal/mol
* OC1(F)C=CCN1, Ea = 19 ± 1 kcal/mol
* O=C1NCCC1F, Ea = 56 ± 1 kcal/mol

# FC1=CCN=N1.NOC1=CCP1
* NO[C@@]12PC[C@@H]1[C@@H]1CN2N=C1F, Ea = 15 ± 1 kcal/mol
* NO[C@@H]1PC[C@H]1[C@@]1(F)C=CN=N1, Ea = 23 ± 1 kcal/mol
* NO[C@@]12PC[C@@H]1[C@H]1CN2N=C1F, Ea = 24 ± 1 kcal/mol
* NO[C@@]12PC[C@@H]1N1C[C@@H]2C(F)=N1, Ea = 24 ± 1 kcal/mol

# BC=C=CC=C.NC1=NOSS1
* BC=C=CCCN1OSSC1=N, Ea = 35 ± 1 kcal/mol
* B/C=C1\C=CCN2OSSC12N, Ea = 35 ± 1 kcal/mol
* B/C=C/C(C=C)N1OSSC1=N, Ea = 40 ± 1 kcal/mol
* BC#C[C@@H](C=C)N1OSS[C@@H]1N, Ea = 52 ± 1 kcal/mol

# CC(F)=C1CSC1
* C=C1CSC1(C)F, Ea = 41 ± 2 kcal/mol
* C=C(F)C1=CSC1.[H][H], Ea = 69 ± 1 kcal/mol
* C=C=C1CSC1.F, Ea = 73 ± 1 kcal/mol

# OC#CC1=NOCC1(O)F
* F.O=C1CON=C1C#CO, Ea = 42 ± 1 kcal/mol
* O=C(F)CON=C=C=CO, Ea = 43 ± 1 kcal/mol
* O=C=C=C1NOCC1(O)F, Ea = 43 ± 1 kcal/mol
* F.OC#Cc1nocc1O, Ea = 54 ± 1 kcal/mol
* N=C(C#CO)C(O)(F)C=O, Ea = 56 ± 2 kcal/mol
* O.OC#Cc1nocc1F, Ea = 76 ± 1 kcal/mol
* O=C(F)CO/N=C/C#CO, Ea = 83 ± 1 kcal/mol
* CO/N=C(/C#CO)C(=O)F, Ea = 89 ± 1 kcal/mol

# C/N=C(\Br)C(C)N
* CN[C@@]1(Br)N[C@H]1C, Ea = 63 ± 1 kcal/mol
* C=C/C(Br)=N/C.N, Ea = 71 ± 1 kcal/mol
* CN/C(Br)=C(\C)N, Ea = 72 ± 1 kcal/mol